Computed reactions and barriers (electronic energies, gas phase; reactants and products apart; closed-shell steps only; machine-learned potential)

reactant: CC[C:1]#C[CH:2]1C[SiH2:3]1
product: CC[C:1]1=C=[CH:2]C[SiH2:3]1
bonds: broken C2–Si3; formed C1–Si3
barrier: 1.53 ± 0.02 eV
reaction energy: 0.17 ± 0.02 eV

reactant: CC[C:1]#[C:2]C1C[SiH2:3]1
product: CC/[CH:1]=[C:2]1\[C@H]2C[Si@H:3]21
bonds: broken Si3–H4; formed C1–H4, C2–Si3
barrier: 2.24 ± 0.02 eV
reaction energy: -0.30 ± 0.02 eV

reactant: C[CH2:1]C#C[CH:2]1[SiH2][CH2:3]1
product: C[CH:1]=C=C=[CH:2][SiH2][CH3:3]
bonds: broken C1–H4, C2–C3; formed C3–H4
barrier: 2.57 ± 0.09 eV
reaction energy: -0.59 ± 0.02 eV

reactant: CC[C:1]#C[CH:2]1[CH2:3][SiH2:4]1
product: CC[CH:1]=C=[CH:2][CH:3]=[SiH2:4]
bonds: broken C2–Si4, C3–H5; formed C1–H5
barrier: 3.50 ± 0.02 eV
reaction energy: 0.37 ± 0.02 eV


reactant: CC(=C1CC[CH:2]1[SH:3])[CH3:1]
product: CC(C1=[CH:2]CC1)=[CH2:1].[SH2:3]
bonds: broken C1–H4, C2–S3; formed S3–H4
barrier: 2.29 ± 0.02 eV
reaction energy: 0.91 ± 0.02 eV

reactant: CC(C)=C1C[CH2:1][CH:2]1[SH:3]
product: CC(C)=C(C[CH3:1])[CH:2]=[S:3]
bonds: broken C1–C2, S3–H4; formed C1–H4
barrier: 2.93 ± 0.02 eV
reaction energy: -0.39 ± 0.02 eV


reactant: CC(C[OH:1])NS.CP1C[C:3](Br)=[CH:2]1
product: C[C@H](C[O:1][C@H:2]1P(C)C[C@@H:3]1Br)NS
bonds: broken O1–H4; formed O1–C2, H4–C3
barrier: 2.50 ± 0.04 eV
reaction energy: -0.67 ± 0.04 eV


reactant: FC(=S)C(=S)C1=[N:1][CH2:2]OC1
product: FC(=S)/C([S-])=C1/CO[CH:2]=[NH+:1]1
bonds: broken C2–H3; formed N1–H3
barrier: 2.38 ± 0.03 eV
reaction energy: 0.17 ± 0.03 eV

reactant: F[C:1](C(=S)C1=NCO[CH2:3]1)=[S:2]
product: F[C@@H:1]1C(=S)C2=NCO[C@@H:3]2[S:2]1
bonds: broken C3–H4; formed C1–H4, S2–C3
barrier: 2.54 ± 0.03 eV
reaction energy: -0.14 ± 0.03 eV

reactant: FC(=S)C(C1=N[CH2:2]OC1)=[S:1]
product: FC(=S)/C(=C1/CO[CH:2]=N1)[SH:1]
bonds: broken C2–H3; formed S1–H3
barrier: 2.60 ± 0.03 eV
reaction energy: -0.64 ± 0.03 eV

reactant: FC(=S)C(=S)[C:1]1=N[CH2:2][O:3][CH2:4]1
product: FC(=S)C(=S)[CH:1](N=[CH2:2])[CH:4]=[O:3]
bonds: broken C2–O3, C4–H5; formed C1–H5
barrier: 2.75 ± 0.03 eV
reaction energy: 0.47 ± 0.03 eV

reactant: F[C:1](C(=S)C1=[N:3]CO[CH2:4]1)=[S:2]
product: F[C:1]1([SH:2])C(=S)C2=[CH:4]OC[N:3]21
bonds: broken C4–H5; formed C1–N3, S2–H5
barrier: 2.78 ± 0.03 eV
reaction energy: 1.20 ± 0.03 eV


reactant: CC(S)C(=[O:3])[OH:4].CP[C:1]1=[C:2](Br)C1
product: CP[C@H:1]1C[C@:2]1(Br)[O:3]C([C@H](C)S)=[O:4]
bonds: broken O4–H5; formed C1–H5, C2–O3
barrier: 1.07 ± 0.04 eV
reaction energy: -1.44 ± 0.04 eV

reactant: CC(S)[C:3](O)=[O:4].CPC1=[C:1](Br)[CH2:2]1
product: CPC1=[CH:2][C@:1]1(Br)[C:3](O)([C@H](C)S)[OH:4]
bonds: broken C2–H5; formed C1–C3, H5–O4
barrier: 1.75 ± 0.04 eV
reaction energy: -0.45 ± 0.04 eV

reactant: CC(S)[C:3](O)=[O:4].C[PH:1]C1=[C:2](Br)C1
product: C[C@H](S)[C@H:3](O)[O:4][C@:2]1(Br)C/C1=[P:1]\C
bonds: broken P1–H5; formed C2–O4, H5–C3
barrier: 1.89 ± 0.04 eV
reaction energy: -0.24 ± 0.04 eV

reactant: CC(S)[C:2](O)=[O:3].C[PH:1]C1=C(Br)C1
product: CC(S)[C:2]O.C[P:1](C1=C(Br)C1)[OH:3]
bonds: broken P1–H4, C2–O3; formed P1–O3, H4–O3
barrier: 3.36 ± 0.04 eV
reaction energy: 2.22 ± 0.04 eV


reactant: CC[C@]1(C)[C@H]2C(=NC(C)=[CH:1]1)[CH2:2]2
product: CC[C@]1(C)[C@H]2C(=[CH:2]2)N=C(C)[CH2:1]1
bonds: broken C2–H3; formed C1–H3
barrier: 2.40 ± 0.03 eV
reaction energy: 0.50 ± 0.03 eV

reactant: CC[C@@]1(C)[CH:1]=C(C)N=C2C[C@H:2]21
product: CCC1(C)[CH2:1]C(C)=NC2=[C:2]1C2
bonds: broken C2–H3; formed C1–H3
barrier: 2.52 ± 0.03 eV
reaction energy: 0.73 ± 0.03 eV

reactant: CC1=C[C@@:2](C)([CH2:1]C)[C@H]2C[C:3]2=N1
product: CC1=N[C@@:3]2([CH2:1]C)C[C@@H]2[C:2](C)=C1
bonds: broken C1–C2; formed C1–C3
barrier: 2.73 ± 0.03 eV
reaction energy: 0.67 ± 0.03 eV

reactant: CC[C@@]1(C)C=C(C)N=[C:1]2[CH2:2][C@@H:3]12
product: CCC1(C)C=C(C)N=[CH:1][CH:2]=[CH:3]1
bonds: broken C1–C3, C2–H4; formed C1–H4
barrier: 2.99 ± 0.03 eV
reaction energy: -1.20 ± 0.03 eV

reactant: CC1=[CH:2][C@](C)([CH2:1]C)[C@@H]2C[C:3]2=N1
product: CC1=N[C@@H:3]2C[C@H]2[C@@]2(C)[C@@H:1](C)[C@@H:2]12
bonds: broken C1–H4; formed C1–C2, C3–H4
barrier: 3.08 ± 0.04 eV
reaction energy: 1.03 ± 0.03 eV

reactant: CC[C@]1(C)[C@@H]2C[C:2]2=NC(C)=[CH:1]1
product: CC[C@]1(C)[C@@H]2C[C@@:2]23N=C(C)[C@H:1]13
bonds: formed C1–C2
barrier: 4.10 ± 0.04 eV
reaction energy: 3.07 ± 0.03 eV